Computed reactions, easiest found (gas phase, electronic energies; reactants and products apart; from a machine-learned potential)

Reactant: C=C(C)C(F)C#C/N=C/F
Product: C[C@@]12C[C@@H](F)N=C=C1[C@@H]2F
Barrier: 171 ± 3 kJ/mol
Reaction energy: 76 ± 3 kJ/mol

Reactant: C=C(C)C(F)C#C/N=C/F
Product: C[C@@]12C[C@H](F)N=C=C1[C@H]2F
Barrier: 187 ± 3 kJ/mol
Reaction energy: 99 ± 3 kJ/mol

Reactant: C=C(C)C(F)C#C/N=C/F
Product: C#CC.FC=C=C/N=C/F
Barrier: 298 ± 3 kJ/mol
Reaction energy: 160 ± 3 kJ/mol

Reactant: C=C(C)C(F)C#C/N=C/F
Product: C=C(C)C(F)=C=C=NCF
Barrier: 311 ± 3 kJ/mol
Reaction energy: -5 ± 3 kJ/mol

Reactant: C=C(C)C(F)C#C/N=C/F
Product: CC1=C[C@@H](F)N=C=C[C@@H]1F
Barrier: 345 ± 4 kJ/mol
Reaction energy: -33 ± 3 kJ/mol

Reactant: C=C(C)C(F)C#C/N=C/F
Product: C[C@@]12CC(=C=N[C@H]1F)[C@H]2F
Barrier: 356 ± 9 kJ/mol
Reaction energy: 109 ± 3 kJ/mol

* * *

Reactant: C=CO.COCN=C=N
Product: COCN(C#N)C(C)O
Barrier: 84 ± 3 kJ/mol
Reaction energy: -119 ± 3 kJ/mol

Reactant: C=CO.COCN=C=N
Product: COCNC(=N)CC=O
Barrier: 92 ± 3 kJ/mol
Reaction energy: -133 ± 3 kJ/mol

* * *

Reactant: C1[C@@H]2O[C@H]12.NNCCNO
Product: NNCCN(O)[C@@H]1C[C@@H]1O
Barrier: 149 ± 3 kJ/mol
Reaction energy: -245 ± 3 kJ/mol

* * *

Reactant: CC(=O)C#C/C(C)=C(\N)Cl
Product: CC(=O)C=C=C(C)C(=N)Cl
Barrier: 177 ± 3 kJ/mol
Reaction energy: -26 ± 3 kJ/mol

Reactant: CC(=O)C#C/C(C)=C(\N)Cl
Product: CC(=O)C#CC(C)=C=N.Cl
Barrier: 209 ± 3 kJ/mol
Reaction energy: 116 ± 3 kJ/mol

Reactant: CC(=O)C#C/C(C)=C(\N)Cl
Product: CC(=C=C1CC1=O)C(N)Cl
Barrier: 378 ± 3 kJ/mol
Reaction energy: 156 ± 3 kJ/mol

* * *

Reactant: CC1(C)C=C(S)C(=C=C=S)N1
Product: CC1(C)C=C([S-])/C(=C/C#[S+])N1
Barrier: 52 ± 3 kJ/mol
Reaction energy: 30 ± 3 kJ/mol

Reactant: CC1(C)C=C(S)C(=C=C=S)N1
Product: CC(C)(C=C=S)NC#CC=S
Barrier: 246 ± 3 kJ/mol
Reaction energy: 173 ± 3 kJ/mol

Reactant: CC1(C)C=C(S)C(=C=C=S)N1
Product: CC1(C)C=C(S)C(C=C=S)=N1
Barrier: 258 ± 3 kJ/mol
Reaction energy: -7 ± 3 kJ/mol

* * *

Reactant: CC(S)C=C=NSN
Product: C[C@@H](S)[C@H](C#N)SN
Barrier: 98 ± 2 kJ/mol
Reaction energy: -113 ± 2 kJ/mol

Reactant: CC(S)C=C=NSN
Product: CC([S-])CC#[N+]SN
Barrier: 193 ± 2 kJ/mol
Reaction energy: 159 ± 9 kJ/mol